Lowest calculated barriers found (electronic energies, gas phase; products apart; closed-shell steps only; from a machine-learned potential)

Reactant: S=COCC1CO1
Product: C1O[C@H]2OC[C@@H]1S2
Reaction energy: -104 ± 2 kJ/mol
Barrier: 241 ± 2 kJ/mol

Reactant: S=COCC1CO1
Product: CC(=O)COC=S
Reaction energy: -112 ± 2 kJ/mol
Barrier: 261 ± 9 kJ/mol

Reactant: S=COCC1CO1
Product: OC/C=C/OC=S
Reaction energy: -42 ± 2 kJ/mol
Barrier: 272 ± 2 kJ/mol

Reactant: S=COCC1CO1
Product: O=CCCOC=S
Reaction energy: -91 ± 2 kJ/mol
Barrier: 274 ± 9 kJ/mol

Reactant: S=COCC1CO1
Product: S[C@@H]1OC[C@H]2O[C@@H]12
Reaction energy: -27 ± 2 kJ/mol
Barrier: 326 ± 2 kJ/mol

Reactant: S=COCC1CO1
Product: OCC1COC1=S
Reaction energy: -70 ± 2 kJ/mol
Barrier: 329 ± 9 kJ/mol

* * *

Reactant: COCB(C)C
Product: CBC(C)OC
Reaction energy: 51 ± 2 kJ/mol
Barrier: 169 ± 2 kJ/mol

Reactant: COCB(C)C
Product: C.CB1COC1
Reaction energy: 116 ± 2 kJ/mol
Barrier: 243 ± 2 kJ/mol

Reactant: COCB(C)C
Product: C.C/B=C\OC
Reaction energy: 214 ± 2 kJ/mol
Barrier: 248 ± 2 kJ/mol

* * *

Reactant: CB(C)CCCO
Product: C=CCO.CBC
Reaction energy: 141 ± 2 kJ/mol
Barrier: 152 ± 2 kJ/mol

Reactant: CB(C)CCCO
Product: C=CCB(C)C.O
Reaction energy: 44 ± 2 kJ/mol
Barrier: 300 ± 2 kJ/mol

Reactant: CB(C)CCCO
Product: CB(C)CCC=O.[H][H]
Reaction energy: 89 ± 2 kJ/mol
Barrier: 379 ± 2 kJ/mol

Reactant: CB(C)CCCO
Product: C=O.CCB(C)C
Reaction energy: 77 ± 2 kJ/mol
Barrier: 385 ± 2 kJ/mol

* * *

Reactant: CB(C)Cc1ccc(C(F)(F)F)cc1
Product: CB1CC2=CC(C1)C(C(F)(F)F)=CC2
Reaction energy: 266 ± 4 kJ/mol
Barrier: 398 ± 4 kJ/mol